Easiest reactions found, calculated (gas phase, no zero-point energy; products apart; closed-shell steps only; ±0.7 kcal/mol)

reaction, barrier, reaction energy (kcal/mol)
CC(=O)[C@@H](C)[C@@]1(N)C[C@@H]1F -> C/C=C(/C)O.N=C1CC1F | 55.2 | 45.7
CC(=O)[C@@H](C)[C@@]1(N)C[C@@H]1F -> CC(=O)C(C)/C(N)=C(\C)F | 62.5 | -16.4
CC(=O)[C@@H](C)[C@@]1(N)C[C@@H]1F -> CC(=O)[C@@H](C)C(=N)[C@H](C)F | 69.6 | -17.9
CC(=O)[C@@H](C)[C@@]1(N)C[C@@H]1F -> C/C(O)=C(/C)[C@@]1(N)C[C@@H]1F | 70.3 | 10.4